Isomers, calculated energies in kJ/mol (electronic energies, gas phase; best shapes found; machine-learned potential)

CC(C)C(=O)/C=C\CO < CC(C)C(=O)/C=C/CO < CC(C)C1=CC(CO)O1
0, 4 ± 2, 95 ± 2

---

N#C[CH-]N < N=C=C[NH-] < [NH-]C#CN
0, 102 ± 1, 127 ± 1

---

N#CC[S-] < N#C[CH-]S < N=C=C[S-] < C#C[N-]S < SC1[C-]=N1
0, 88 ± 1, 122 ± 1, 263 ± 1, 269 ± 1

---

O=C1CC(=O)N(C(=O)O)C(=O)N1 < O=C(O)n1c(O)cc(=O)[nH]c1=O < O=C(O)n1c(=O)cc(O)[nH]c1=O < O=C(O)N1C(=O)CC(O)=NC1=O < O=C1CC(=O)N(C(=O)O)C(O)=N1
0, 25 ± 4, 41 ± 4, 59 ± 4, 81 ± 4